Computed reactant, transition state and product (gas phase, no zero-point energy; from a machine-learned potential, ±2 kJ/mol)

CC(=O)C(C)N(C)C → C/C=C(/C)O.C=NC

21
reactant, positions in Å
C -0.3 -2.2 1.0
C -0.1 -0.7 1.1
O -0.5 -0.0 2.0
C 0.8 -0.1 -0.0
C 1.9 0.8 0.6
N -0.1 0.7 -1.0
C -0.8 1.8 -0.4
C -1.0 -0.2 -1.7
H -0.8 -2.4 0.0
H -0.9 -2.5 1.8
H 0.6 -2.7 1.0
H 1.2 -0.9 -0.6
H 1.4 1.5 1.3
H 2.6 0.2 1.1
H 2.4 1.3 -0.2
H -1.6 1.5 0.3
H -1.3 2.4 -1.2
H -0.2 2.5 0.2
H -0.4 -1.0 -2.2
H -1.4 0.4 -2.5
H -1.8 -0.6 -1.1

21
transition state, 231 kJ/mol above the reactant
C -0.6 -2.1 0.7
C 0.0 -0.7 1.0
O -0.7 0.1 1.7
C 1.0 -0.1 0.2
C 1.9 1.0 0.7
N -0.0 0.7 -1.0
C -0.8 1.7 -0.5
C -0.7 -0.2 -1.8
H -1.6 -2.0 0.2
H -0.8 -2.5 1.7
H 0.1 -2.7 0.2
H 1.5 -0.8 -0.5
H 1.3 1.6 1.3
H 2.7 0.5 1.3
H 2.3 1.5 -0.1
H -1.0 0.9 1.1
H -1.9 1.7 -0.7
H -0.3 2.6 -0.1
H -0.2 -1.1 -2.0
H -0.9 0.2 -2.8
H -1.7 -0.5 -1.4

21
product, 63 kJ/mol relative to the reactant
C 0.2 -2.6 1.5
C 0.5 -1.3 1.0
O -0.3 -0.3 1.5
C 1.5 -1.1 0.1
C 2.0 0.3 -0.4
N -1.2 1.6 -0.4
C -1.9 2.6 -0.2
C -1.2 0.9 -1.7
H -0.9 -2.9 1.3
H 0.2 -2.6 2.6
H 0.8 -3.4 1.2
H 2.1 -1.9 -0.2
H 1.6 1.1 0.2
H 3.1 0.3 -0.3
H 1.7 0.4 -1.4
H -0.4 0.4 0.9
H -2.7 2.9 -1.0
H -1.9 3.1 0.7
H -1.3 -0.1 -1.6
H -0.3 1.2 -2.3
H -2.1 1.3 -2.3

Changing bonds at start, saddle and product (Å; atoms numbered as listed): C4–N6 1.47, 1.77, 3.83; C7–H16 1.10, 1.71, 2.87; O3–H16 2.54, 1.04, 0.97